Computed reactant, transition state and product (electronic energies, gas phase; ±0.5 kcal/mol)

FC(=S)OCCl → O=C(F)SCCl ([1,3] shift of a group)

Reactant (Å):
F 2.08 0.16 -1.37
C 1.00 0.48 -0.69
S 0.41 1.98 -0.63
O 0.58 -0.63 -0.11
C -0.60 -0.56 0.66
Cl -2.04 -0.68 -0.37
H -0.58 -1.42 1.32
H -0.65 0.39 1.19

Transition state (Å), 51.4 kcal/mol above it:
F 2.25 0.07 -1.55
C 1.20 0.14 -0.74
S 0.52 1.66 -0.48
O 0.81 -0.93 -0.28
C -0.92 -0.25 0.78
Cl -2.12 -0.59 -0.34
H -0.55 -1.09 1.34
H -1.00 0.70 1.27

Product (Å), at -17.2 kcal/mol:
F 2.33 -0.08 -1.48
C 1.28 -0.40 -0.71
S 0.43 1.07 -0.29
O 1.05 -1.51 -0.39
C -0.89 0.32 0.66
Cl -2.23 -0.26 -0.34
H -0.49 -0.52 1.22
H -1.27 1.09 1.32

Bond lengths, start to saddle to product (Å; atoms in order): O4–C5 1.41, 2.13, 2.87; S3–C5 3.02, 2.70, 1.79


CC1=CCOOC1=C=S → CC1=CCOC(=S)C1=O ([1,3] shift of a group)

Reactant (Å):
C 1.62 -1.09 0.22
C 0.42 -0.25 -0.08
C -0.05 0.00 -1.31
C -1.33 0.75 -1.51
O -2.11 0.76 -0.33
O -1.23 1.34 0.71
C -0.31 0.36 1.02
C -0.12 0.10 2.31
S 0.18 -0.15 3.81
H 1.34 -1.94 0.85
H 2.05 -1.48 -0.70
H 2.37 -0.52 0.75
H 0.47 -0.37 -2.19
H -1.97 0.25 -2.23
H -1.15 1.78 -1.85

Transition state (Å), 9.5 kcal/mol above it:
C 1.12 -1.65 -0.27
C 0.19 -0.48 -0.12
C -0.21 0.28 -1.14
C -1.09 1.49 -1.04
O -1.22 2.05 0.20
O -1.50 -0.46 1.60
C -0.34 -0.24 1.26
C 0.60 0.23 2.21
S 1.52 0.92 3.23
H 0.63 -2.57 0.05
H 2.00 -1.52 0.35
H 1.43 -1.76 -1.31
H 0.13 0.03 -2.14
H -2.12 1.24 -1.36
H -0.78 2.26 -1.76

Product (Å), at -79.7 kcal/mol:
C 0.44 -2.09 -0.50
C 0.15 -0.65 -0.19
C 0.04 0.31 -1.11
C -0.25 1.73 -0.79
O -0.25 2.07 0.60
O -0.05 -1.15 2.09
C -0.05 -0.30 1.23
C -0.25 1.17 1.59
S -0.40 1.65 3.12
H -0.38 -2.72 -0.15
H 1.33 -2.42 0.03
H 0.57 -2.23 -1.57
H 0.15 0.08 -2.16
H -1.23 2.01 -1.19
H 0.49 2.38 -1.25

Bond lengths, start to saddle to product (Å; atoms in order): O5–O6 1.48, 2.90, 3.56; O5–C8 3.37, 3.27, 1.34